Lowest calculated barriers found (gas phase, no zero-point energy; ±3 kJ/mol)

# COC(=N)[C@]1(N)C[C@H](S)O1

| product | barrier (kJ/mol) | reaction energy (kJ/mol) | kind |
|---|---|---|---|
| COC(=N)C(N)(O)CC=S | 166 | -33 |  |
| COC(=N)C(C)(N)OC=S | 319 | -29 |  |